Calculated reactions, lowest barriers found (electronic energies, gas phase; products apart; ±2 kJ/mol)

CNC(=O)C[N+](=O)[O-]

| product | barrier (kJ/mol) | reaction energy (kJ/mol) |
|---|---|---|
| C=[N+]([O-])O.CN=C=O | 206 | 130 |
| C/N=C(/O)C[N+](=O)[O-] | 211 | 67 |
| C/N=C1/CO1.O=NO | 250 | 241 |
| CNC(=O)/C=[N+](\[O-])O | 266 | 33 |
| CNC(=O)CON=O | 268 | 2 |
| C=[N+]([O-])OC(=O)NC | 275 | 65 |
| C=[N+]([O-])OC.N=C=O | 459 | 141 |